Computed activation energies (electronic energies, gas phase; relative to separate molecules; closed-shell steps only; ±0.7 kcal/mol)

**CC1(N)C=N1.NC/C(F)=C\Cl**

| product | barrier (kcal/mol) |
|---|---|
| C[C@]1(N)N[C@@H]1[C@H](Cl)/C(F)=C/N | 31.3 |

**C[C@H](C=S)[C@H]1CNC[C@@H]1O**

| product | barrier (kcal/mol) |
|---|---|
| CC1[CH-][SH+]OC2CNCC12 | 61.8 |
| C/C(=C/S)[C@H]1CNC[C@@H]1O | 66.3 |
| CC(C=S)C1=CCNC1.O | 70.2 |
| C[C@H](C=S)[C@@H]1C=CNC1.O | 75.7 |
| CC(C=S)CCNCC=O | 86.1 |
| CNC[C@@H](C=O)[C@H](C)C=S | 87.2 |

**FCN1CCN1.O=C=C1C=NO1**

| product | barrier (kcal/mol) |
|---|---|
| O=C1CN(CF)NCC12C=NO2 | 47.1 |